Calculated reaction path (electronic energies, gas phase; ±0.6 kcal/mol)

C=C1OCC(S)C1=C → C=C1[C@H]2CO[C@]1(C)S2

Reactant (Å):
C 0.87 -1.42 -1.57
C 0.26 -0.45 -0.89
O -0.76 0.29 -1.44
C -1.05 1.38 -0.56
C -0.70 0.88 0.83
S -2.06 -0.02 1.64
C 0.47 -0.02 0.51
C 1.49 -0.33 1.30
H 0.62 -1.62 -2.60
H 1.62 -2.02 -1.09
H -2.10 1.64 -0.68
H -0.42 2.24 -0.83
H -0.43 1.68 1.51
H -2.12 -1.00 0.73
H 1.54 0.03 2.32
H 2.29 -0.96 0.95

Transition state (Å), 44.6 kcal/mol above it:
C 0.01 -1.74 -0.98
C 0.27 -0.35 -0.85
O -0.52 0.48 -1.49
C -0.94 1.54 -0.56
C -0.69 0.89 0.80
S -1.95 -0.35 1.20
C 0.62 0.18 0.45
C 1.74 0.04 1.16
H -0.44 -2.06 -1.91
H 0.76 -2.40 -0.56
H -1.99 1.72 -0.77
H -0.33 2.42 -0.75
H -0.54 1.59 1.62
H -0.87 -1.65 -0.15
H 1.81 0.45 2.15
H 2.59 -0.48 0.75

Product (Å), at 10.6 kcal/mol:
C -0.07 -1.86 -0.93
C -0.37 -0.52 -0.36
O -0.52 0.46 -1.37
C -0.72 1.69 -0.64
C -0.67 1.21 0.81
S -1.86 -0.23 0.76
C 0.43 0.18 0.70
C 1.56 -0.08 1.34
H -0.83 -2.13 -1.66
H 0.90 -1.83 -1.43
H -1.68 2.12 -0.92
H 0.09 2.38 -0.86
H -0.74 1.93 1.61
H -0.05 -2.61 -0.14
H 1.92 0.55 2.13
H 2.14 -0.96 1.09

Changing bonds at start, saddle and product (Å; atoms numbered as listed): S6–H14 1.34, 2.17, 3.13; C1–H14 3.80, 1.20, 1.09; C2–S6 3.46, 3.02, 1.89